Isomers by computed energy, kcal/mol (gas phase, electronic energies; best shapes found; from a machine-learned potential)

isomer,energy
C=NOCC(=O)CC,0.0
CCC1=CONCO1,5.9 ± 0.6
C/C=C1\CONCO1,12.6 ± 0.6
C=C(CC)OCN=O,24.1 ± 0.6

isomer,energy
C=C1CCSC1N,0.0
CC(/C=C/S)=C\N,9.6 ± 0.5
C/C(=C\N)CC=S,13.6 ± 0.5
C=C(C)C(N)C=S,17.1 ± 0.5
C[C@]1(C=N)C[C@H]1S,18.0 ± 0.5
C/C(C=[NH2+])=C/C[S-],39.9 ± 0.5

isomer,energy
CN(N)C(=O)N=O,0.0
CN1NN(O)C1=O,9.2 ± 2.1
CO/C(N=O)=N/N,15.3 ± 2.1

isomer,energy
CC[Si@@](F)(C#N)[C@H](C)S,0.0
C[C@@H](C=N)[Si@@]1(F)S[C@H]1C,15.6 ± 0.7
C=C[Si@@](F)(C=N)[C@H](C)S,32.7 ± 0.7
C[C@H]1C(=N)[Si@@]1(F)[C@H](C)S,57.5 ± 0.7